Computed reactions, easiest found (electronic energies, gas phase; relative to separate molecules; products apart, ions in contact; closed-shell steps only; from a machine-learned potential)

reactant: C/N=C(/C)NC(CS)SF
product: C/N=C(C)\[NH+]=C\CS.F[S-]
barrier: 179 ± 3 kJ/mol
reaction energy: 169 ± 3 kJ/mol

reactant: C/N=C(/C)NC(CS)SF
product: C/N=C(/C)NC(=S)CS.F
barrier: 229 ± 3 kJ/mol
reaction energy: -78 ± 3 kJ/mol


reactant: C#CC(C)(N)N(N)O
product: C#CC(C)(N)N=N.O
barrier: 147 ± 2 kJ/mol
reaction energy: -69 ± 2 kJ/mol

reactant: C#CC(C)(N)N(N)O
product: C=C=C(C)N.N=NO
barrier: 154 ± 2 kJ/mol
reaction energy: 8 ± 2 kJ/mol

reactant: C#CC(C)(N)N(N)O
product: C#CC(C)(N)N=O.N
barrier: 171 ± 2 kJ/mol
reaction energy: 18 ± 2 kJ/mol

reactant: C#CC(C)(N)N(N)O
product: C#CN(N)C(C)(N)O
barrier: 337 ± 2 kJ/mol
reaction energy: -116 ± 2 kJ/mol


reactant: C[C@H]1C(=S)O[C@H]1C
product: C/C=C\C.O=C=S
barrier: 163 ± 2 kJ/mol
reaction energy: -56 ± 2 kJ/mol

reactant: C[C@H]1C(=S)O[C@H]1C
product: CC=C=S.CC=O
barrier: 230 ± 2 kJ/mol
reaction energy: 110 ± 2 kJ/mol

reactant: C[C@H]1C(=S)O[C@H]1C
product: CC1=C(S)OC1C
barrier: 282 ± 2 kJ/mol
reaction energy: 84 ± 2 kJ/mol


reactant: C=C(O)CN.N=C1N=CCP1
product: NCC(=O)CC1(N)N=CCP1
barrier: 69 ± 3 kJ/mol
reaction energy: -113 ± 3 kJ/mol

reactant: C=C(O)CN.N=C1N=CCP1
product: C=C(CN)OC1(N)N=CCP1
barrier: 156 ± 3 kJ/mol
reaction energy: -22 ± 3 kJ/mol

reactant: C=C(O)CN.N=C1N=CCP1
product: CC(O)(CN)n1cc[pH]c1=N
barrier: 163 ± 3 kJ/mol
reaction energy: -111 ± 3 kJ/mol

reactant: C=C(O)CN.N=C1N=CCP1
product: CC(O)(CN)/N=C1\N=CCP1
barrier: 218 ± 3 kJ/mol
reaction energy: -84 ± 3 kJ/mol


reactant: C/N=c1\nccno1.CC(C#N)C#N
product: C=N[C@]1(/N=C/[C@H](C)C#N)N=CC=NO1
barrier: 163 ± 4 kJ/mol
reaction energy: -12 ± 4 kJ/mol

reactant: C/N=c1\nccno1.CC(C#N)C#N
product: C=N[C@]1(C(=N)[C@H](C)C#N)N=CC=NO1
barrier: 165 ± 4 kJ/mol
reaction energy: -26 ± 4 kJ/mol


reactant: C=C1C=C(C)P(C)O1
product: C=P/C(C)=C\C(C)=O
barrier: 263 ± 3 kJ/mol
reaction energy: 105 ± 2 kJ/mol

reactant: C=C1C=C(C)P(C)O1
product: C=P/C(C)=C\C(=C)O
barrier: 265 ± 2 kJ/mol
reaction energy: 155 ± 2 kJ/mol

reactant: C=C1C=C(C)P(C)O1
product: C=C1OP(C)[C@H]2C[C@@H]12
barrier: 304 ± 9 kJ/mol
reaction energy: 47 ± 2 kJ/mol

reactant: C=C1C=C(C)P(C)O1
product: C=C1C=C(C)OP1C
barrier: 373 ± 2 kJ/mol
reaction energy: -2 ± 2 kJ/mol